Calculated barriers for different R in [R]CC(=O)SC with cyanomethanide (hydrogen transfer between molecules) (gas phase, no zero-point energy; relative to the pair in contact; products in contact; lowest routes found; ±0.8 kcal/mol)

R = chloro: CSC(=O)CCl.[CH2-]C#N → CC#N.[CH2-]SC(=O)CCl

| R | barrier (kcal/mol) | reaction energy (kcal/mol) |
|---|---|---|
| H | 14 | +7 |
| chloro | 16 | +8 |
| trimethylsilyl | 16 | +9 |
| propynyl | 16 | +9 |
| methoxy | 16 | +10 |
| tert-butyl | 17 | +9 |
| 4-chlorophenyl | 17 | +11 |
| amino | 18 | +10 |